Easiest reactions found, calculated (gas phase, electronic energies; products apart, ions in contact; closed-shell steps only)

Reactions of NC1(N)CNO1

| product | barrier (eV) | reaction energy (eV) | kind |
|---|---|---|---|
| N=C(N)CNO | 1.19 ± 0.02 | -0.57 ± 0.02 |  |
| C=N.NC(N)=O | 1.73 ± 0.02 | -2.16 ± 0.02 | retro-[2+2] cycloaddition |

---

Reactions of C=CC(C)NC(C)=N

| product | barrier (eV) | reaction energy (eV) | kind |
|---|---|---|---|
| CC1=N[C@@H](C)[C@H](C)N1 | 2.75 ± 0.02 | -0.76 ± 0.02 |  |
| CC1=NC(C)CCN1 | 3.06 ± 0.02 | -0.68 ± 0.02 |  |
| C=CC(C)/N=C(/C)N | 3.08 ± 0.03 | -0.01 ± 0.02 |  |
| C=CC=C.CC(=N)N | 3.49 ± 0.02 | 0.73 ± 0.02 | loss of butadiene |

---

Reactions of C=C1CN[C@@H](O)O[C@]1(F)CC

| product | barrier (eV) | reaction energy (eV) | kind |
|---|---|---|---|
| C=C(CNC=O)C(O)(F)CC | 1.43 ± 0.03 | -0.39 ± 0.03 |  |
| C=C(C/N=C\O)C(O)(F)CC | 1.85 ± 0.03 | 0.12 ± 0.03 |  |
| C=C(CN)C(F)(CC)OC=O | 1.89 ± 0.03 | 0.08 ± 0.03 |  |
| C=C(C/N=C/O)C(O)(F)CC | 2.14 ± 0.03 | 0.03 ± 0.03 |  |
| C=C1CNC(O)O/C1=C/C.F | 2.44 ± 0.03 | 0.81 ± 0.03 | loss of hydrogen fluoride |
| CC[C@@]1(F)O[C@H](O)N2C[C@]21C | 3.39 ± 0.03 | 0.04 ± 0.03 |  |

---

Reactions of C/C(N=O)=C1/OC1=O

| product | barrier (eV) | reaction energy (eV) | kind |
|---|---|---|---|
| CC(=C=O)N=O.[C-]#[O+] | 0.24 ± 0.02 | -1.17 ± 0.02 | retro-[2+1] cycloaddition |
| O=C1C/C(=N\O)C1=O | 2.42 ± 0.09 | -1.40 ± 0.02 |  |

---

Reactions of [SiH3]NBC(Br)=C=C1C=CCN1

| product | barrier (eV) | reaction energy (eV) | kind |
|---|---|---|---|
| [Br-].[SiH3]NBC#CC1=[NH+]CC=C1 | 0.59 ± 0.03 | -0.03 ± 0.03 | dissociation |
| [SiH3]/N=[BH-]/C(Br)=C/C1=[NH+]CC=C1 | 1.69 ± 0.03 | 1.01 ± 0.03 | [1,4] hydrogen shift |
| [SiH3]NB/C(Br)=C\C1=NCC=C1 | 2.17 ± 0.03 | -0.79 ± 0.03 | [1,3] hydrogen shift |
| C=CC1C(=N)/C1=C(\Br)BN[SiH3] | 2.90 ± 0.09 | 1.27 ± 0.03 | [3,3] sigmatropic shift |

---

Reactions of O/N=C1/N=NC(=S)NC(O)O1

| product | barrier (eV) | reaction energy (eV) | kind |
|---|---|---|---|
| O=C(/N=N\C(=S)/N=C/O)NO | 1.60 ± 0.04 | -0.39 ± 0.03 |  |
| O/N=C1/N=NC(S)=NC(O)O1 | 1.73 ± 0.03 | 0.28 ± 0.03 | [1,3] hydrogen shift |
| O=CNC(=S)/N=N\C(O)=N\O | 1.83 ± 0.03 | -0.55 ± 0.03 |  |
| N=C(S)/N=N\C(=N\O)OC=O | 1.89 ± 0.04 | 0.23 ± 0.04 |  |
| N#N.O/N=C1\OC(O)NC1=S | 2.01 ± 0.09 | -3.08 ± 0.03 | loss of nitrogen |
| O.O/N=c1/nnc(=S)nco1 | 2.90 ± 0.03 | 0.89 ± 0.03 | loss of water |